Loss of butadiene: 4 computed examples (gas phase, no zero-point energy; products apart; closed-shell steps only; ±0.7 kcal/mol)

reaction energy in kcal/mol
C=CCCNC(=O)CCC#N → C=CC=C.N#CCCC(N)=O: +16.8
C=CCCNC(=O)CB(O)O → C=CC=C.NC(=O)CB(O)O: +12.7
C=CCCNC(=O)CCF → C=CC=C.NC(=O)CCF: +15.9
C#CCC(=O)NCCC=C → C#CCC(=N)O.C=CC=C: +28.7